Isomers by computed energy, eV (gas phase, electronic energies; best shapes found; ±0.03 eV)

C=C/C=C\C[SiH3]  0.00
C=CCC(=C)[SiH3]  0.22
[SiH3][C@@]12CC[C@@H]1C2  0.60
C=CCC1C[SiH2]1  0.63

---

CCC1=CCC([SiH3])CS1  0.00
CC[C@@H]1C=C[C@H](C[SiH3])S1  0.08
C=CC(CC)S/C=C/[SiH3]  0.91
CC/C=C\CC([SiH3])C=S  0.95

---

C#CCC(C=S)CC=C  0.00
C#CC/C=C\SCC=C  0.05
C=CCS/C=C\C1C=C1  0.86